Calculated relative energies of isomers, eV (gas phase, no zero-point energy; best shapes found; ±0.03 eV)

isomer,energy
NC(=O)C#[N+]S[BH2-]N=C=O,0.00
N=C(O)C#[N+]S[BH2-]N=C=O,0.27
B/N=C1/NC(O)=C=NSO1,2.81